Calculated reactions, lowest barriers found (gas phase, no zero-point energy; reactants and products apart; from a machine-learned potential)

product, barrier, reaction energy (kcal/mol)

Reactions of C=NC(C)=C=N.F[C@H]1[C@H]2CSN12
C=NC(C)C#N.F[C@H]1[C@H]2CSN12	19.7 ± 0.9	-26.5 ± 0.8
CC(=C=N)[N-]C[C@@H](F)[C@H]1C[S+]=N1	35.3 ± 2.2	-7.7 ± 2.2
C/C(C=N)=N/C[C@]1(F)[C@H]2CSN21	47.2 ± 0.9	-39.1 ± 0.8